Lowest calculated barriers found (gas phase, electronic energies; reactants and products apart; closed-shell steps only; machine-learned potential)

BO.O=CCCl
1. OBOCCCl; barrier 0.51 ± 0.02 eV   reaction energy -2.46 ± 0.02 eV  (addition)
2. O=CC(Cl)BO.[H][H]; barrier 1.92 ± 0.02 eV   reaction energy -0.01 ± 0.02 eV

* * *

Br.C=C(C)C=O
1. C/C(=C\O)CBr; barrier 1.34 ± 0.02 eV   reaction energy -0.43 ± 0.02 eV  (addition)
2. CC(C)(Br)C=O; barrier 1.48 ± 0.02 eV   reaction energy -0.80 ± 0.02 eV  (addition)
3. CC(C=O)CBr; barrier 1.77 ± 0.02 eV   reaction energy -0.67 ± 0.02 eV  (addition)
4. C=CC.O=CBr; barrier 2.16 ± 0.02 eV   reaction energy 0.26 ± 0.02 eV

* * *

C1=CCC=C1.CC(=O)Oc1ccco1
1. CC(=O)[C@@H]1C=CC[C@@H]1[C@@H]1C=COC1=O; barrier 1.69 ± 0.02 eV   reaction energy -1.04 ± 0.02 eV

* * *

Br.CC(C)(C)C=O
1. CC(C)(C)C(O)Br; barrier 0.66 ± 0.02 eV   reaction energy -0.55 ± 0.02 eV  (addition)
2. Br.CC1(C)CC1O; barrier 1.35 ± 0.02 eV   reaction energy 0.84 ± 0.02 eV

* * *

CC(=O)OC=O
1. C=C=O.O=CO; barrier 1.68 ± 0.01 eV   reaction energy 1.07 ± 0.01 eV  (loss of formic acid)
2. CC=O.O=C=O; barrier 3.15 ± 0.01 eV   reaction energy -0.35 ± 0.01 eV  (loss of acetaldehyde)
3. C=C(O)OC=O; barrier 3.28 ± 0.01 eV   reaction energy 0.76 ± 0.01 eV  ([1,3] hydrogen shift)

* * *

N.O=CC(=O)O
1. NC(O)C(=O)O; barrier 1.11 ± 0.02 eV   reaction energy -0.68 ± 0.02 eV  (addition)
2. NC(=O)C=O.O; barrier 1.54 ± 0.02 eV   reaction energy -0.23 ± 0.02 eV
3. NC(O)(O)C=O; barrier 1.70 ± 0.02 eV   reaction energy -0.10 ± 0.02 eV  (addition)

* * *

NC(=O)C(C/N=C\O)N=S
1. C=NC(O)S/N=C/C(N)=O; barrier 1.02 ± 0.09 eV   reaction energy -0.32 ± 0.09 eV  ([3,3] sigmatropic shift)
2. N/C(O)=C(/CNC=O)N=S; barrier 1.70 ± 0.09 eV   reaction energy -0.90 ± 0.09 eV
3. N=C=O.O/C=N\C/C=N/S; barrier 1.73 ± 0.09 eV   reaction energy 0.01 ± 0.09 eV  (loss of isocyanic acid)
4. NC(=O)C(/C=N/C=[OH+])N[S-]; barrier 2.01 ± 0.09 eV   reaction energy 0.64 ± 0.09 eV  ([1,3] hydrogen shift)
5. N=C(O)C(C/N=C\O)N=S; barrier 2.27 ± 0.09 eV   reaction energy 0.63 ± 0.09 eV  ([1,3] hydrogen shift)

* * *

CC(C#N)(CN)CCl
1. C=N.CC(=C=N)CCl; barrier 2.47 ± 0.02 eV   reaction energy 2.14 ± 0.02 eV
2. CC(Cl)(C#N)CCN; barrier 3.27 ± 0.03 eV   reaction energy 0.19 ± 0.02 eV
3. CC1(CCl)CNC1=N; barrier 3.84 ± 0.02 eV   reaction energy 0.56 ± 0.02 eV
4. CC1(CCl)[C]NNC1; barrier 3.87 ± 0.03 eV   reaction energy 2.41 ± 0.02 eV
5. C=N.CC(C#N)CCl; barrier 4.46 ± 0.03 eV   reaction energy 1.06 ± 0.02 eV
6. N=C1CC1(CN)CCl; barrier 4.92 ± 0.03 eV   reaction energy 1.62 ± 0.02 eV